Calculated barriers for different R in [R]C=C=C with silane (addition) (gas phase, electronic energies; relative to separate molecules; closed-shell steps only; lowest routes found; from a machine-learned potential)

R = trifluoromethyl: C=C=CC(F)(F)F.[SiH4] → C=C([SiH3])CC(F)(F)F

| R | barrier (eV) | reaction energy (eV) |
|---|---|---|
| fluoro | 1.86 ± 0.02 | -2.00 ± 0.02 |
| acetoxy | 2.21 ± 0.02 | -1.95 ± 0.02 |
| fluoromethyl | 2.26 ± 0.02 | -1.81 ± 0.02 |
| dimethylphosphino | 2.29 ± 0.02 | -1.73 ± 0.02 |
| trifluoromethyl | 2.41 ± 0.09 | -1.93 ± 0.02 |